Computed reactions and barriers (gas phase, no zero-point energy; products in contact; closed-shell steps only; from a machine-learned potential, ±0.04 eV)

Clc1ccc(CN=C=[S+:1][CH2:2][O:3][CH3:4])cc1>>Clc1ccc(CN=C=[S+:1][CH3:4])cc1.[CH2:2]=[O:3]
broken S1–C2, O3–C4; formed S1–C4
barrier 2.56 eV, reaction energy +0.08 eV

Clc1ccc(C[N:1]=C=[S+:2][CH2:3][O:4][CH3:5])cc1>>Clc1ccc(C[N:1](C#[S+:2])[CH3:5])cc1.[CH2:3]=[O:4]
broken S2–C3, O4–C5; formed N1–C5
barrier 2.79 eV, reaction energy +0.06 eV

Clc1c[cH:1]c(CN=C=[S+]CO[CH3:3])c[cH:2]1>>ClC1=C[CH2:1]C2=C[CH:2]1[CH2:3]OC[S+]=C=NC2
broken C3–H4; formed C1–H4, C2–C3
barrier 3.69 eV, reaction energy +1.02 eV